Isomers by computed energy, eV (electronic energies, gas phase; best shapes found; from a machine-learned potential)

C/C=C1\SCSC1C=O  0.00
C=CC(=S)C(C=O)SC  0.77 ± 0.03
C=CC1=C(SC)C(O)S1  0.88 ± 0.03
CS/C=C/OCC=C=S  1.69 ± 0.03
C/C=C([S-])\C(C=O)=[S+]/C  1.95 ± 0.09

C=C/C(CCC(N)=O)=N\C  0.00
C/N=C1/CCC(=N)OC1C  0.25 ± 0.03
CNC1=CCC(=N)OC1C  0.29 ± 0.03
C/N=C(/CCC#N)C(C)O  0.36 ± 0.03
C/N=C(/CCC=N)C(C)=O  0.76 ± 0.03